Calculated reactions, lowest barriers found (gas phase, no zero-point energy; products apart)

Reactant: C#C[C@H]1O[C@H]1[SiH3]
Product: C#C/C=C/O[SiH3]
Barrier: 177 ± 9 kJ/mol
Reaction energy: -177 ± 2 kJ/mol

Reactant: C#C[C@H]1O[C@H]1[SiH3]
Product: C=C=COC=[SiH2]
Barrier: 194 ± 2 kJ/mol
Reaction energy: +70 ± 2 kJ/mol

Reactant: C#C[C@H]1O[C@H]1[SiH3]
Product: C#CC(O)C=[SiH2]
Barrier: 263 ± 2 kJ/mol
Reaction energy: +18 ± 2 kJ/mol

Reactant: C#C[C@H]1O[C@H]1[SiH3]
Product: C1=C[C@H]2O[C@H]2[SiH2]1
Barrier: 265 ± 2 kJ/mol
Reaction energy: -163 ± 2 kJ/mol

Reactant: C#C[C@H]1O[C@H]1[SiH3]
Product: [SiH3]C1C=C=CO1
Barrier: 281 ± 2 kJ/mol
Reaction energy: +43 ± 2 kJ/mol

Reactant: C#C[C@H]1O[C@H]1[SiH3]
Product: C#CC=O.C=[SiH2]
Barrier: 285 ± 2 kJ/mol
Reaction energy: +85 ± 2 kJ/mol